Easiest reactions found, calculated (gas phase, no zero-point energy; relative to separate molecules; products apart, ions in contact; closed-shell steps only)

CC1=C(C)C(C)CO1

| product | barrier (kcal/mol) | reaction energy (kcal/mol) |
|---|---|---|
| CC(=O)[C@@]1(C)C[C@H]1C | 58 ± 1 | 4 ± 1 |
| CC(=O)C(C)=C(C)C | 70 ± 1 | 0 ± 1 |
| CC/C=C(/C)C(C)=O | 78 ± 1 | 0 ± 1 |
| C=C=C(C)C(C)CO | 84 ± 1 | 28 ± 1 |
| CC1=C(C)[C-](C)C[OH+]1 | 85 ± 1 | 78 ± 1 |

C/C(=C\N=O)N1CNP1

| product | barrier (kcal/mol) | reaction energy (kcal/mol) |
|---|---|---|
| C=C(/C=N\O)N1CNP1 | 17 ± 1 | -6 ± 1 |
| C=[NH+]P/N=C(C)\C=N\[O-] | 30 ± 1 | 15 ± 1 |
| CC(=C=NO)N1CNP1 | 45 ± 1 | 8 ± 1 |
| CC1=N\CNPO\N=C\1 | 48 ± 1 | 13 ± 1 |

C=CC(O)(CC)CBr

| product | barrier (kcal/mol) | reaction energy (kcal/mol) |
|---|---|---|
| Br.C=CC(=O)CCC | 54 ± 1 | 7 ± 1 |
| C=C/C(=C/Br)CC.O | 72 ± 1 | 12 ± 1 |
| C=C=C(CC)CBr.O | 79 ± 1 | 24 ± 1 |
| C=C.CCC(=O)CBr | 88 ± 1 | 14 ± 1 |
| C=CC(=O)CBr.CC | 92 ± 1 | 12 ± 1 |

C=C(O)CCP.NCOC(N)=O

| product | barrier (kcal/mol) | reaction energy (kcal/mol) |
|---|---|---|
| NCOC(N)(O)CC(=O)CCP | 33 ± 1 | 0 ± 1 |
| C=C(CCP)OC(=O)OCN.N | 46 ± 1 | 10 ± 1 |
| N=C(OCN)OCC(O)CCP | 58 ± 1 | 12 ± 1 |

PCC1NSC1=S

| product | barrier (kcal/mol) | reaction energy (kcal/mol) |
|---|---|---|
| PC/C(=C\[S-])[NH+]=S | 45 ± 1 | -3 ± 1 |
| N=CCP.S=C=S | 47 ± 2 | -15 ± 1 |
| S=CC1CPSN1 | 50 ± 2 | -20 ± 1 |
| C=CC(=S)SNP | 56 ± 1 | -8 ± 1 |

CSC1=CCN1.N/C(S)=C/CF

| product | barrier (kcal/mol) | reaction energy (kcal/mol) |
|---|---|---|
| CSC1=[NH+]CC1.N/C([S-])=C/CF | 6 ± 1 | -6 ± 1 |
| CSC1=NC[C@@H]1[C@](N)(S)CCF | 30 ± 1 | -36 ± 1 |

CC[C@@H]1OCNC[C@@H]1C

| product | barrier (kcal/mol) | reaction energy (kcal/mol) |
|---|---|---|
| C=NC[C@H](C)[C@@H](O)CC | 67 ± 1 | 12 ± 1 |
| CCC(OC=N)C(C)C | 91 ± 2 | 0 ± 1 |
| CCCC(C)CNC=O | 94 ± 2 | -13 ± 1 |

C=CN(C)O[C@@]1(OO)N[C@H]1C

| product | barrier (kcal/mol) | reaction energy (kcal/mol) |
|---|---|---|
| C=CN(C)OC(=O)/[NH+]=C\C.[OH-] | 29 ± 2 | -7 ± 2 |
| C/C=[NH+]\C(=O)OO.C=C[N-]C | 30 ± 2 | -12 ± 2 |
| C/N=C/COO.CC1NC1=O | 49 ± 1 | -15 ± 1 |
| C=CN(C)OC1=NC1C.OO | 65 ± 1 | 31 ± 1 |

CC1=C2O[C@@H](C[C@]2(C)Br)[C@H]1Cl

| product | barrier (kcal/mol) | reaction energy (kcal/mol) |
|---|---|---|
| C[C@]12C(=O)[C@@](C)(Br)C[C@H]1[C@H]2Cl | 38 ± 2 | -47 ± 1 |

COC(N=O)N/C(C)=C/Cl

| product | barrier (kcal/mol) | reaction energy (kcal/mol) |
|---|---|---|
| C/C(=C\Cl)N/C=N/O.C=O | 40 ± 1 | -6 ± 1 |
| CO/C=N\C(C)=C\Cl.N=O | 43 ± 1 | 21 ± 1 |

C#CC(=C)C=C.C=C(O)N(F)Br

| product | barrier (kcal/mol) | reaction energy (kcal/mol) |
|---|---|---|
| C#C/C(=C/CBr)CC/C(O)=N\F | 15 ± 1 | -63 ± 1 |
| C=CC(=C)C(=C)CC(=O)N(F)Br | 24 ± 1 | -50 ± 1 |
| C=CC(=C)C1=CCC(O)(F)N1Br | 32 ± 1 | -108 ± 1 |

CN(C)C(O)F.Clc1nnn[nH]1

| product | barrier (kcal/mol) | reaction energy (kcal/mol) |
|---|---|---|
| CN(C)C(O)F.Clc1nn[nH]n1 | 31 ± 1 | -3 ± 1 |